Calculated reactions (gas phase, no zero-point energy; relative to separate molecules; products apart, ions in contact; machine-learned potential)

reactant: COC[C@H](Br)[C@:2](C)([NH:1]C)[NH2:3]
product: COCC(Br)[C:2](C)=[NH:3].C[NH2:1]
bonds: broken N1–C2, N3–H4; formed N1–H4
barrier: 2.31 ± 0.03 eV
reaction energy: 0.70 ± 0.03 eV

reactant: COC[C@@H](Br)[C@@:2](C)([NH:1]C)[NH2:3]
product: COCC(Br)/[C:2](C)=[N:1]/C.[NH3:3]
bonds: broken N1–H4, C2–N3; formed N3–H4
barrier: 2.69 ± 0.03 eV
reaction energy: 0.47 ± 0.03 eV

reactant: COC[C@H](Br)[C@@:2](N)([NH:1]C)[CH3:3]
product: COCC(Br)[C:2](N)=[CH2:3].C[NH2:1]
bonds: broken N1–C2, C3–H4; formed N1–H4
barrier: 2.87 ± 0.03 eV
reaction energy: 0.79 ± 0.03 eV

reactant: CN[C@:1]([C@@H](Br)COC)([CH3:2])[NH2:3]
product: CN[C:1](C(Br)COC)=[NH:3].[CH4:2]
bonds: broken C1–C2, N3–H4; formed C2–H4
barrier: 3.81 ± 0.03 eV
reaction energy: 0.26 ± 0.03 eV

* * *

reactant: N#C[CH2:1][CH2:2][O:3]C(Br)=[O:4]
product: BrC(=[O:3])[OH:4].N#C[CH:1]=[CH2:2]
bonds: broken C1–H5, C2–O3; formed O4–H5
barrier: 2.05 ± 0.02 eV
reaction energy: 0.66 ± 0.02 eV

reactant: O=[C:5](Br)[O:4][CH2:3][CH2:2]C#[N:1]
product: O=[C:5](Br)[N:1]=C=[CH2:2].[CH2:3]=[O:4]
bonds: broken C2–C3, O4–C5; formed N1–C5
barrier: 3.31 ± 0.02 eV
reaction energy: 2.28 ± 0.02 eV

reactant: O=C(Br)OC[CH2:2]C#[N:1]
product: O=C(Br)OC[CH:2]=C=[NH:1]
bonds: broken C2–H3; formed N1–H3
barrier: 3.93 ± 0.02 eV
reaction energy: 1.03 ± 0.02 eV

reactant: N#[C:1][CH2:2][CH2:3][O:4]C(Br)=[O:5]
product: N#[C:1][O:5]C(Br)=[O:4].[CH2:2]=[CH2:3]
bonds: broken C1–C2, C3–O4; formed C1–O5
barrier: 4.06 ± 0.03 eV
reaction energy: 2.07 ± 0.02 eV

reactant: N#CC[CH2:1][O:2][C:3](Br)=[O:4]
product: Br[C:3][OH:4].N#CC[CH:1]=[O:2]
bonds: broken C1–H5, O2–C3; formed O4–H5
barrier: 4.46 ± 0.02 eV
reaction energy: 3.09 ± 0.03 eV

* * *

reactant: CO[C:2](C=S)([CH2:1]C)[Br:3]
product: CO/[C:2](C=S)=[CH:1]/C.[BrH:3]
bonds: broken C1–H4, C2–Br3; formed Br3–H4
barrier: 1.56 ± 0.02 eV
reaction energy: 0.75 ± 0.03 eV

reactant: CC[C:1](OC)([Br:2])[CH:3]=S
product: CC[C:1](OC)=[C:3]=S.[BrH:2]
bonds: broken C1–Br2, C3–H4; formed Br2–H4
barrier: 1.73 ± 0.03 eV
reaction energy: 1.10 ± 0.03 eV

reactant: CC[C:1](Br)(C=[S:2])[O:3][CH3:4]
product: CC/[C:1](Br)=C\[SH:2].[O:3]=[CH2:4]
bonds: broken C1–O3, C4–H5; formed S2–H5
barrier: 1.98 ± 0.02 eV
reaction energy: 0.55 ± 0.02 eV

reactant: CC[C:1](C=S)([Br:2])[O:3][CH3:4]
product: CC[C:1](C=S)=[O:3].[Br:2][CH3:4]
bonds: broken C1–Br2, O3–C4; formed Br2–C4
barrier: 2.76 ± 0.03 eV
reaction energy: 0.11 ± 0.02 eV

reactant: CO[C:3](C=S)([CH2:2][CH3:1])[Br:4]
product: CO[C:3](C=S)([CH3:1])[CH2:2][Br:4]
bonds: broken C1–C2, C3–Br4; formed C1–C3, C2–Br4
barrier: 2.98 ± 0.03 eV
reaction energy: 0.13 ± 0.02 eV

* * *

reactant: FC1CS[CH:4]=[CH:3]1.O=C(F)[CH2:2]N=[NH:1]
product: O=C(F)/[CH:2]=N/[NH:1][C@@H:4]1SC[C@@H](F)[CH2:3]1
bonds: broken C2–H5; formed N1–C4, H5–C3
barrier: 1.44 ± 0.04 eV
reaction energy: -1.13 ± 0.04 eV

reactant: FC1CS[CH:4]=[CH:3]1.N=N[CH2:1]C(F)=[O:2]
product: N=N/[CH:1]=C(\F)[O:2][C@H:3]1[C@H](F)CS[CH2:4]1
bonds: broken C1–H5; formed O2–C3, H5–C4
barrier: 2.06 ± 0.04 eV
reaction energy: 0.35 ± 0.04 eV

reactant: F[CH:3]1C=[CH:4]SC1.N=NC[C:1](F)=[O:2]
product: N=NC[C@@:1](F)([OH:2])[C@H:4]1C=[C:3](F)CS1
bonds: broken C3–H5; formed C1–C4, O2–H5
barrier: 2.07 ± 0.04 eV
reaction energy: -0.41 ± 0.04 eV

reactant: FC1CS[CH:5]=[CH:4]1.O=[C:3](F)[CH2:2]N=[NH:1]
product: O=[C:3](F)[C@H:4]1[C@H](F)CS[C@H:5]1[NH:1]N=[CH2:2]
bonds: broken C2–C3; formed N1–C5, C3–C4
barrier: 2.16 ± 0.04 eV
reaction energy: -1.04 ± 0.04 eV

* * *

reactant: C=C1COC[C:1]1([OH:2])[F:3]
product: C=C1COC[C:1]1=[O:2].[FH:3]
bonds: broken C1–F3, O2–H4; formed F3–H4
barrier: 1.75 ± 0.02 eV
reaction energy: 0.25 ± 0.02 eV

reactant: C=C1CO[CH2:1][C:2]1(O)[F:3]
product: C=C1CO[CH:1]=[C:2]1O.[FH:3]
bonds: broken C1–H4, C2–F3; formed F3–H4
barrier: 2.50 ± 0.02 eV
reaction energy: 0.60 ± 0.02 eV

reactant: FC1([OH:3])COC[C:2]1=[CH2:1]
product: F[C@@]12COC[C@:2]1([CH3:1])[O:3]2
bonds: broken O3–H4; formed C1–H4, C2–O3
barrier: 2.76 ± 0.02 eV
reaction energy: 0.50 ± 0.02 eV

reactant: OC1(F)C(=[CH2:1])[CH2:2][O:3][CH2:4]1
product: OC(F)(C([CH3:1])=[CH2:2])[CH:4]=[O:3]
bonds: broken C2–O3, C4–H5; formed C1–H5
barrier: 3.20 ± 0.09 eV
reaction energy: -0.23 ± 0.02 eV

reactant: C=[C:1]1COC[C:2]1(F)[OH:3]
product: C=[CH:1]COC[C:2](F)=[O:3]
bonds: broken C1–C2, O3–H4; formed C1–H4
barrier: 3.44 ± 0.03 eV
reaction energy: -0.03 ± 0.02 eV

reactant: C=C1CO[CH2:1][C:2]1(F)[OH:3]
product: C=C(CO[CH3:1])[C:2](F)=[O:3]
bonds: broken C1–C2, O3–H4; formed C1–H4
barrier: 3.62 ± 0.02 eV
reaction energy: -0.17 ± 0.02 eV

* * *

reactant: C=N[NH:1][N:2](C1(O)CCCO1)[F:3]
product: C=N/[N:1]=[N:2]\C1(O)CCCO1.[FH:3]
bonds: broken N1–H4, N2–F3; formed F3–H4
barrier: 1.28 ± 0.03 eV
reaction energy: -1.16 ± 0.03 eV

reactant: C=NNN(F)[C:1]1([OH:2])CCC[O:3]1
product: C=NNN(F)[C:1](CCC[OH:3])=[O:2]
bonds: broken C1–O3, O2–H4; formed O3–H4
barrier: 1.89 ± 0.03 eV
reaction energy: 0.23 ± 0.03 eV

reactant: C=NN[N:1]([F:2])[C:3]1([OH:4])CCC[O:5]1
product: C=N/[NH+]=[N:1]/[C:3](CCC[OH:5])=[O:4].[F-:2]
bonds: broken N1–F2, C3–O5, O4–H6; formed O5–H6
barrier: 1.97 ± 0.03 eV
reaction energy: 0.35 ± 0.03 eV

reactant: C=NNN(F)[C:1]1([OH:2])OCC[CH2:3]1
product: C=NNN(F)[C:1](OCC[CH3:3])=[O:2]
bonds: broken C1–C3, O2–H4; formed C3–H4
barrier: 4.12 ± 0.03 eV
reaction energy: 0.14 ± 0.03 eV

* * *

reactant: C[C:1]1(S)C=N[CH2:2]1
product: C/[C:1](S)=C\N=[CH2:2]
bonds: broken C1–C2
barrier: 1.44 ± 0.02 eV
reaction energy: -0.34 ± 0.02 eV

reactant: CC1([SH:1])C[N:3]=[CH:2]1
product: C[C@@]12C[NH:3][C@@H:2]1[S:1]2
bonds: broken S1–H4; formed S1–C2, N3–H4
barrier: 2.41 ± 0.02 eV
reaction energy: 0.04 ± 0.02 eV

reactant: C[C:1]1([SH:2])C=N[CH2:3]1
product: C[C:1](/C=N\[CH3:3])=[S:2]
bonds: broken C1–C3, S2–H4; formed C3–H4
barrier: 2.82 ± 0.02 eV
reaction energy: -0.17 ± 0.02 eV

reactant: C[C:1]1([SH:2])CN=[CH:3]1
product: C[C:1](CN=[CH2:3])=[S:2]
bonds: broken C1–C3, S2–H4; formed C3–H4
barrier: 3.04 ± 0.02 eV
reaction energy: -0.24 ± 0.02 eV

* * *

reactant: CC(=O)CO[C:1](O[CH2:3]C(C)=[O:4])=[O:2]
product: CC(=O)CO[C:1]1([OH:2])O[CH:3]=C(C)[O:4]1
bonds: broken C3–H5; formed C1–O4, O2–H5
barrier: 2.27 ± 0.02 eV
reaction energy: 0.96 ± 0.02 eV

reactant: CC(=O)CO[C:1](OCC([CH3:3])=[O:4])=[O:2]
product: CC(=O)CO[C:1]1([OH:2])OCC(=[CH2:3])[O:4]1
bonds: broken C3–H5; formed C1–O4, O2–H5
barrier: 2.69 ± 0.02 eV
reaction energy: 0.98 ± 0.02 eV

reactant: CC(=O)COC(=O)OCC([CH3:1])=[O:2]
product: CC(=O)COC(=O)OCC(=[CH2:1])[OH:2]
bonds: broken C1–H3; formed O2–H3
barrier: 3.15 ± 0.02 eV
reaction energy: 0.53 ± 0.02 eV

reactant: CC(=O)COC(=O)O[CH2:1]C(C)=[O:2]
product: CC(=O)COC(=O)O/[CH:1]=C(/C)[OH:2]
bonds: broken C1–H3; formed O2–H3
barrier: 3.51 ± 0.02 eV
reaction energy: 0.41 ± 0.02 eV

reactant: CC(=O)COC(=O)O[CH2:1][C:2](=O)[CH3:3]
product: CC(=O)COC(=O)O[CH:1]=[C:2]=O.[CH4:3]
bonds: broken C1–H4, C2–C3; formed C3–H4
barrier: 4.16 ± 0.02 eV
reaction energy: 1.65 ± 0.02 eV